Calculated reactions, lowest barriers found (gas phase, electronic energies; ±0.4 kcal/mol)

product, reaction energy, barrier (kcal/mol)

# Clc1cc[nH]n1
Clc1ccn[nH]1	+1.3	50.9
ClC1=CCN=N1	+27.1	54.5